Calculated reaction energies (gas phase, electronic energies; machine-learned potential, ±4 kJ/mol)

Reactions of C=C/C=C\C(=O)c1ccc(N)cc1

| product | reaction energy (kJ/mol) |
|---|---|
| Nc1ccc(C2=CC=CCO2)cc1 | -2 |
| NC1=C[C@@H]2C[C@@H]3C=CC(=C2C=C1)O3 | 226 |